Calculated reaction energies (gas phase, no zero-point energy; products apart; from a machine-learned potential, ±0.6 kcal/mol)

reactant: C[CH:1]([CH3:2])[O:3]/C=[N:4]\O
product: C[CH:1]=[CH2:2].O[NH:4]C=[O:3]
bonds: broken C1-O3, C2-H5; formed N4-H5
reaction energy: 11 kcal/mol

reactant: C[CH:1](C)[O:2]/C=N\[OH:3]
product: C[CH:1](C)[O:3]/N=C\[OH:2]
bonds: broken C1-O2, O3-H4; formed C1-O3, O2-H4
reaction energy: -9 kcal/mol

reactant: CC(C)O/C=[N:1]\[OH:2]
product: CC(C)O/C=[NH+:1]\[O-:2]
bonds: broken O2-H3; formed N1-H3
reaction energy: 12 kcal/mol

reactant: C[CH:2]([CH3:1])[O:3]/C=N\O
product: C[CH:2]=[CH2:1].O/N=C\[OH:3]
bonds: broken C1-H4, C2-O3; formed O3-H4
reaction energy: 12 kcal/mol

* * *

reactant: CNC(=C=C=S)[CH:1]([NH:2]C)[O:3]C
product: CNC(=C=C=S)/[CH:1]=[N:2]/C.C[OH:3]
bonds: broken C1-O3, N2-H4; formed O3-H4
reaction energy: 17 kcal/mol

reactant: CNC(=[C:1]=C=S)[CH:2](OC)[NH:3][CH3:4]
product: CN/C([CH:1]=C=S)=[CH:2]/OC.[NH:3]=[CH2:4]
bonds: broken C2-N3, C4-H5; formed C1-H5
reaction energy: 26 kcal/mol

reactant: CNC(OC)C(=C=C=[S:3])[NH:2][CH3:1]
product: CNC(OC)C(C#C[S:3][CH3:1])=[NH:2]
bonds: broken C1-N2; formed C1-S3
reaction energy: 10 kcal/mol

* * *

reactant: C[C@H:3]([C@:2](O)([SiH3])C#[CH:1])[NH2:4]
product: C[CH:3]=[NH:4].O[C:2]([SiH3])=C=[CH2:1]
bonds: broken C2-C3, N4-H5; formed C1-H5
reaction energy: 15 kcal/mol

reactant: C[C@@H](N)[C@@:2](O)(C#[CH:1])[SiH3:3]
product: CC(N)[C:2](O)=C=[CH:1][SiH3:3]
bonds: broken C2-Si3; formed C1-Si3
reaction energy: -8 kcal/mol

reactant: N[C@@H:3]([C@:2](O)([SiH3])C#[CH:1])[CH3:4]
product: N[CH:3]=[CH2:4].O[C:2]([SiH3])=C=[CH2:1]
bonds: broken C2-C3, C4-H5; formed C1-H5
reaction energy: 18 kcal/mol

reactant: N[C@@H]([C@@:3](O)([C:2]#[CH:1])[SiH3:4])[CH3:5]
product: NC1[C:3](O)=[C:2]([SiH3:4])[CH2:1][CH2:5]1
bonds: broken C3-Si4, C5-H6; formed C1-C5, C1-H6, C2-Si4
reaction energy: -42 kcal/mol

reactant: C[C@@H](N)[C@]([SiH3])([C:2]#[CH:1])[OH:3]
product: C[C@@H](N)[C@]1([SiH3])[C:2](=[CH2:1])[O:3]1
bonds: broken O3-H4; formed C1-H4, C2-O3
reaction energy: 0 kcal/mol

reactant: C[C@@H](N)[C@:3]([SiH3])([C:2]#[CH:1])[OH:4]
product: C[C@@H](N)[C@:3]1([SiH3])[CH:1]=[C:2]1[OH:4]
bonds: broken C3-O4; formed C1-C3, C2-O4
reaction energy: 16 kcal/mol

* * *

reactant: CCC/C(=C/[NH2:1])[CH2:2][O:3]C
product: CCCC(C=[NH:1])=[CH2:2].C[OH:3]
bonds: broken N1-H4, C2-O3; formed O3-H4
reaction energy: 11 kcal/mol

reactant: CCC/C(=[CH:1]/N)[CH2:2][O:3][CH3:4]
product: CCCC([CH2:1]N)=[CH2:2].[O:3]=[CH2:4]
bonds: broken C2-O3, C4-H5; formed C1-H5
reaction energy: 15 kcal/mol

reactant: CCC/C(=C/[NH2:1])[CH2:2]OC
product: CCC/C(C=[NH:1])=[CH:2]\OC.[H:3][H:4]
bonds: broken N1-H3, C2-H4; formed H3-H4
reaction energy: 29 kcal/mol

reactant: CCC/[C:1](=C/[NH2:2])COC
product: CCC[CH:1](C=[NH:2])COC
bonds: broken N2-H3; formed C1-H3
reaction energy: 0 kcal/mol

reactant: COC/C(=C\N)[CH2:3][CH2:2][CH3:1]
product: COC/C(=C\N)[CH3:3].[CH2:1]=[CH2:2]
bonds: broken C1-H4, C2-C3; formed C3-H4
reaction energy: 26 kcal/mol

reactant: CCC/C(=C/[NH2:1])C[O:2][CH3:3]
product: CCC/C(=C/[NH:1][CH3:3])C[OH:2]
bonds: broken N1-H4, O2-C3; formed N1-C3, O2-H4
reaction energy: -3 kcal/mol